Ring closure (ring of 5), calculated (electronic energies, gas phase; closed-shell steps only; machine-learned potential)

(reaction energy, barrier; kcal/mol)
C=C(F)N(C)C=C=N | C[N+]1=C(F)CC(=N)[CH-]1 | -2.2 ± 0.6 | 20.8 ± 0.6
CC(O)CC(=O)N/C=C/N | C[C@H](O)CC1=[NH+][CH-][C@H](N)O1 | 48.7 ± 0.7 | 51.9 ± 0.8
C=C(C=O)O/C(C=S)=N/C | CN1CC(C=O)=[O+]/C1=C/[S-] | 7.3 ± 2.1 | 34.5 ± 0.7
CC(=O)/C=C(/[O-])Cc1ccco1 | CC(=O)[C@H]1C(=O)C[C-]2OC=C[C@@H]21 | 55.1 ± 0.6 | 56.4 ± 0.5